Calculated reactions, lowest barriers found (gas phase, electronic energies; relative to separate molecules; closed-shell steps only; machine-learned potential, ±3 kJ/mol)

product, reaction energy, barrier (kJ/mol)

Reactions of C=COC.FC(F)(F)C1CS1
CO[C@@H](C)[C@]1(C(F)(F)F)CS1	-92	274
C[OH+][CH-]CC1(C(F)(F)F)CS1	227	355
COCC[C@@H]1S[C@@H]1C(F)(F)F	-90	392

---

Reactions of C=COC.CC(=O)NC1CS1
C=C(N[C@@H]1CS1)O[C@H](C)OC	25	182
CO[C@@H](C)N(C(C)=O)[C@H]1CS1	-76	206
COCCO/C(C)=N\C1CS1	12	272
COCCN(C(C)=O)C1CS1	-58	301

---

Reactions of C=COC.c1cc(C2CS2)ccn1
CO[C@@H]1C[C@H]2C=N[C@@H]1C=C2[C@@H]1CS1	-11	152
CO[C@@H](C)[C@@H]1C=NC=C/C1=C1\CS1	48	209